Calculated reactions, lowest barriers found (gas phase, no zero-point energy; products apart; closed-shell steps only)

# B1CCN2CC1CO2
- OCC1BCC=NC1: barrier 53.7 ± 0.6 kcal/mol, ΔE -30.3 ± 0.6 kcal/mol
- [BH-]1=CCN2CCC[O+]12: barrier 62.7 ± 0.6 kcal/mol, ΔE 19.5 ± 0.6 kcal/mol
- CN1CCB=CCO1: barrier 72.9 ± 0.6 kcal/mol, ΔE 47.4 ± 0.6 kcal/mol

# CCO/C(Cl)=N/OC
- C=C.CONC(=O)Cl: barrier 43.2 ± 0.6 kcal/mol, ΔE 7.7 ± 0.6 kcal/mol
- CCN(OC)C(=O)Cl: barrier 55.2 ± 0.6 kcal/mol, ΔE -16.5 ± 0.6 kcal/mol
- C=C.CO/N=C(/O)Cl: barrier 64.9 ± 0.6 kcal/mol, ΔE 19.0 ± 0.6 kcal/mol
- CCCl.CON=C=O: barrier 69.3 ± 0.6 kcal/mol, ΔE 9.1 ± 0.6 kcal/mol
- CCO/C(Cl)=N/CO: barrier 85.4 ± 0.6 kcal/mol, ΔE -38.6 ± 0.6 kcal/mol

# COC(=O)c1ncccn1
- C=O.O=Cc1ncccn1: barrier 78.2 ± 0.8 kcal/mol, ΔE 31.8 ± 0.7 kcal/mol
- O=C1OCN2C=CC=NC12: barrier 86.5 ± 2.1 kcal/mol, ΔE 17.6 ± 0.7 kcal/mol
- CO/C([O-])=C1\N=CC=C=[NH+]1: barrier 88.1 ± 0.7 kcal/mol, ΔE 38.1 ± 0.7 kcal/mol
- COC1C=NC(=C=O)N=C1: barrier 103.8 ± 2.1 kcal/mol, ΔE 53.0 ± 0.7 kcal/mol
- C=O.O[C]c1ncccn1: barrier 104.2 ± 0.7 kcal/mol, ΔE 81.0 ± 0.7 kcal/mol